Loss of water, calculated barrier and reaction energy (gas phase, no zero-point energy; products apart; closed-shell steps only; ±0.5 kcal/mol)

(barrier, reaction energy; kcal/mol)
CC(C)=C(C)CC(O)(O)O | CC(C)=C(C)CC(=O)O.O | 40 | -2
C[Si@@H]1C[C@H](O)CS1 | C[SiH]1CC=CS1.O | 74 | +12
CC/C=C(/CC)CO | C=C(/C=C/C)CC.O | 70 | +6
C[C@@H]1C[C@@H](N)[C@H](O)CO1 | C[C@@H]1C[C@@H](N)C=CO1.O | 81 | +10
CN(O)CC(=C=S)CCCCl | C/N=C/C(=C=S)CCCCl.O | 63 | -27
COC(O)(O)Cl | COC(=O)Cl.O | 44 | -1
N=C1ONN1O | N=C1N=NO1.O | 43 | -29
C[C@@]1(CS)CC[C@@H]1O | CC1(CS)C=CC1.O | 75 | +19
C=N/C(F)=N/C=N/C(O)CC | C=N/C(F)=N/C=N/C=C/C.O | 76 | +12
CN[C@@](O)(C=O)[C@@H](C)S | C/N=C(\C=O)C(C)S.O | 62 | +16